Calculated reaction energies (electronic energies, gas phase; reactants and products apart; closed-shell steps only)

reaction, reaction energy (kcal/mol)
C[C@H](S)C[C@@](O)(S)CO >> CC(S)CC(=S)CO.O  +12.7 ± 0.6
C[C@H](S)C[C@@](O)(S)CO >> CC(O)(S)CO.CC=S  +22.8 ± 0.6
NN1C[C@H]2C[C@]21F >> C=CC/C(F)=N/N  -38.9 ± 0.5
NN1C[C@H]2C[C@]21F >> N=NC[C@H]1C[C@@H]1F  -17.7 ± 0.5
CC1(Br)N=C(S)P1 >> C/C(Br)=N\C(=P)S  +2.1 ± 0.5
CC1(Br)N=C(S)P1 >> CC1(Br)NC(=S)P1  -11.6 ± 0.5
CC1(Br)N=C(S)P1 >> CC1=NC(S)(Br)P1  +4.2 ± 0.5
CC1(Br)N=C(S)P1 >> Br.CC1=NC(S)=P1  +33.9 ± 0.5
CC1(Br)N=C(S)P1 >> CC1=NC(S)P1Br  -17.3 ± 0.5
CC1(Br)N=C(S)P1 >> Br.CC1=NC(=S)P1  +15.8 ± 0.5
CC1(Br)N=C(S)P1 >> CC(P)(Br)N=C=S  -12.1 ± 0.5
CC1(Br)N=C(S)P1 >> CC1(Br)NC(S)=P1  +0.1 ± 0.5
CC1=C=NCOC1C=N >> C=NC#CC.N=CC=O  +9.2 ± 0.6
CN(S)C1=CCC1 >> C[N+]([S-])=C1CCC1  -5.8 ± 0.5
CN(S)C1=CCC1 >> C=CC(=C)N(C)S  -4.8 ± 0.5
C/N=C(/O)CCl.C=NC1=CON1 >> C=NC1=NO[C@H]1[C@](O)(CCl)NC  -26.7 ± 0.8
C/N=C(/O)CCl.C=NC1=CON1 >> C=NC(O)(CCl)CNC1=CON1  -13.3 ± 0.8
C#C[N+]12CC1(C)[BH-]2C >> C=C=NCC(=C)BC  -23.4 ± 0.6
C#C[N+]12CC1(C)[BH-]2C >> C#CN(BC)C(=C)C  -41.5 ± 0.6
C#C[N+]12CC1(C)[BH-]2C >> C#CN1CC(C)B1C  -43.6 ± 0.6
C#C[N+]12CC1(C)[BH-]2C >> C#CN(C)B(C)C=C  -44.6 ± 0.6
COPC(C)F.S=CC1CN=N1 >> COP(SC[C@H]1CN=N1)[C@@H](C)F  -43.1 ± 0.8
BrC1N=CCO1 >> Br.c1cocn1  -0.1 ± 0.4
BrC1N=CCO1 >> BrC1COC=N1  -5.6 ± 0.4
BrC1N=CCO1 >> Brc1ncco1.[H][H]  +21.1 ± 0.4
BrC1N=CCO1 >> [C-]#[N+]C(Br)OC  +25.8 ± 0.4
C=C1NBC(C)CN1C >> BNC(=C)N(C)CC=C  +32.6 ± 0.6
C=C1NBC(C)CN1C >> CC1=NBC(C)CN1C  +7.3 ± 0.6
C=C1NBC(C)CN1C >> C=C1N=[BH-]C(C)C[NH+]1C  +40.4 ± 0.6
C=C1NBC(C)CN1C >> CC1=[N+](C)CC2C[BH-]2N1  +21.0 ± 0.6
C=C1NBC(C)CN1C >> C=C(C)BN/C(C)=N/C  +9.2 ± 0.6
C=C1NBC(C)CN1C >> CCC1BN[C]N(C)C1  +24.1 ± 0.6
C=C1SN1OC.NC(CO)CCl >> CON1S[C@H]1COC[C@@H](N)CCl  -21.4 ± 0.8
C/C=C(\F)C(C)(C)S >> CCC1(F)SC1(C)C  -4.4 ± 0.6
C/C=C(\F)C(C)(C)S >> C=C(C)/C(F)=C/C.S  +17.6 ± 0.6
C/C=C(\F)C(C)(C)S >> C=CC(F)=C(C)C.S  +18.8 ± 0.6
C/C=C(\F)C(C)(C)S >> C[C@H]1SC(C)(C)[C@@H]1F  -6.1 ± 0.6
C/C=C(\F)C(C)(C)S >> C[C@H]1C(C)(C)[C@]1(F)S  +10.1 ± 0.6
C/C=C(\F)C(C)(C)S >> CC[C@]1(F)C[C@]1(C)S  +8.9 ± 0.6